Computed reactions and their energies (gas phase, electronic energies; reactants and products apart; closed-shell steps only; machine-learned potential, ±0.6 kcal/mol)

**C=CC(=C=S)C1(C#N)CCO1**

| product | reaction energy (kcal/mol) |
|---|---|
| N#CC1(C2=CCC2=S)CCO1 | 0 |
| C=CC(=C=S)C(=C)C#N.C=O | 8 |
| C=C.C=CC(=C=S)C(=O)C#N | 4 |
| C=CC(=C=S)/C(C#N)=C/CO | -12 |


**BO.COCOCC1CCC1**

| product | reaction energy (kcal/mol) |
|---|---|
| COBO.COCC1CCC1 | -43 |


**C=[N+](C)[O-].COCOCS(C)(=O)=O**

| product | reaction energy (kcal/mol) |
|---|---|
| C=NC.COCOCOS(C)(=O)=O | -38 |


**CCCC(N)C(=N)S**

| product | reaction energy (kcal/mol) |
|---|---|
| CCCC(N)C(N)=S | -13 |
| C=CC.N/C=C(\N)S | 28 |
| N[C@H]1CCC[C@@]1(N)S | -7 |
| CCCCN.N#CS | 17 |


**COCOCC(F)F.[N-]=[N+]=N**

| product | reaction energy (kcal/mol) |
|---|---|
| COCN=[N+]=[N-].OCC(F)F | -1 |
| C=O.CO.[N-]=[N+]=NCC(F)F | 14 |


**COC/C=C/C(C=O)OC(C)=O**

| product | reaction energy (kcal/mol) |
|---|---|
| C=CCC(C=O)OC(C)=O.C=O | 9 |


**C=CC=C.CCOCOC**

| product | reaction energy (kcal/mol) |
|---|---|
| C/C=C\CC(C)OCOC | -23 |
| C=C[C@H](C)[C@H](C)OCOC | -20 |


**C=C(C)COCOCOC(F)(F)F**

| product | reaction energy (kcal/mol) |
|---|---|
| C=C(C)C.O=COCOC(F)(F)F | -9 |
| C=C(C)COC.O=COC(F)(F)F | 3 |
| C=C(C)C=O.COCOC(F)(F)F | 6 |
| C=C(C)COCOC(F)(F)F.C=O | 16 |


**C=C=C(C=C)OC(=C)C**

| product | reaction energy (kcal/mol) |
|---|---|
| C=C(C)OC1=CCC1=C | -8 |
| C=C=C=CCCC(C)=O | -13 |
| C#C/C(=C\C)OC(=C)C | -2 |


**CC(=O)/C=C/C(Br)C=O**

| product | reaction energy (kcal/mol) |
|---|---|
| CC(=O)/C=C/C=C\OBr | 38 |
| C/C(=C/C=C\Br)OC=O | 0 |
| CC(=O)/C=C/C(Br)=C\O | 3 |
| C/C(O)=C/C=C(/Br)C=O | 4 |


**COCOCP(C)C.O**

| product | reaction energy (kcal/mol) |
|---|---|
| C.COCOCP(C)O | -6 |
| CO.CP(C)COCO | 3 |
| COCOC.CP(C)O | -9 |


**C#CSN(C)C(C)OCN**

| product | reaction energy (kcal/mol) |
|---|---|
| C=C=S.C=NC(C)OCN | -2 |
| C#CSN(C)C(C)O.C=N | 18 |
| CN1S[C]CCC1OCN | 3 |
| C#CSNC.C=COCN | 23 |